Computed activation energies (gas phase, electronic energies)

**C=C=NC(C#CC(=N)P)OC**
  COC=C=C(CC#N)C(=N)P   Ea = 16 ± 1 kcal/mol
  C=C/N=C\C#CC(=N)P.C=O   Ea = 45 ± 1 kcal/mol
  C=C=NC=C=CC(=N)P.C=O   Ea = 46 ± 1 kcal/mol
  C=C=NC(/C=C1/PC1=N)OC   Ea = 55 ± 2 kcal/mol
  C[C]/N=C(\C#CC(=N)P)OC   Ea = 56 ± 1 kcal/mol
**CC1(O)CN(SN)O1**
  CC(=O)CN(O)SN   Ea = 41 ± 1 kcal/mol
**C/C(Br)=C(/N)CN=C=O**
  C=C(N)C(C)(Br)OC#N   Ea = 46 ± 1 kcal/mol
  C/C(Br)=C1\CN=C(O)N1   Ea = 55 ± 1 kcal/mol
  C=C(N)C(=C)Br.N=C=O   Ea = 63 ± 1 kcal/mol
  C/C(Br)=C1\CNC(=O)N1   Ea = 68 ± 1 kcal/mol
  CC1(Br)C(=N)CNC1=O   Ea = 76 ± 1 kcal/mol